Calculated reactions and barriers (gas phase, no zero-point energy; reactants and products apart; closed-shell steps only; machine-learned potential)

reactant: C1O[CH:2]=C([OH:1])P1.CS/[CH:3]=[CH:4]\F
product: CS[CH2:3][C@@H:4](F)[C@H:2]1OCPC1=[O:1]
bonds: broken O1–H5; formed C2–C4, H5–C3
barrier: 23.3 ± 0.8 kcal/mol
reaction energy: -37.9 ± 0.8 kcal/mol

* * *

reactant: Cl[C:2]#CC1=C([CH3:1])N1
product: Cl[CH:2]=C=C1NC1=[CH2:1]
bonds: broken C1–H3; formed C2–H3
barrier: 50.0 ± 0.6 kcal/mol
reaction energy: -18.9 ± 0.5 kcal/mol

reactant: CC1=C(C#[C:1]Cl)[NH:2]1
product: CC1=[N:2]C1=C=[CH:1]Cl
bonds: broken N2–H3; formed C1–H3
barrier: 58.1 ± 0.5 kcal/mol
reaction energy: -28.7 ± 0.5 kcal/mol

reactant: ClC#CC1=[C:2]([CH3:1])[NH:3]1
product: ClC#CC([CH:2]=[CH2:1])=[NH:3]
bonds: broken C1–H4, C2–N3; formed C2–H4
barrier: 64.9 ± 0.5 kcal/mol
reaction energy: -48.7 ± 0.5 kcal/mol

* * *

reactant: C[O:1][PH:2][NH2:3]
product: C[OH:1].[PH:2]=[NH:3]
bonds: broken O1–P2, N3–H4; formed O1–H4
barrier: 55.2 ± 0.3 kcal/mol
reaction energy: 45.6 ± 0.3 kcal/mol

reactant: CO[PH:1][NH2:2]
product: CO[P:1]=[NH:2].[H:3][H:4]
bonds: broken P1–H3, N2–H4; formed H3–H4
barrier: 78.5 ± 0.3 kcal/mol
reaction energy: 23.6 ± 0.3 kcal/mol

reactant: N[PH:3][O:2][CH3:1]
product: N[P:3]=[O:2].[CH4:1]
bonds: broken C1–O2, P3–H4; formed C1–H4
barrier: 79.5 ± 2.0 kcal/mol
reaction energy: -17.5 ± 0.3 kcal/mol

* * *

reactant: C1PO[CH:4]=C1[SH:3].S=C1[CH:1]=[CH:2]1
product: S=C1[CH2:1][C@H:2]1[C@@H:4]1OPCC1=[S:3]
bonds: broken S3–H5; formed C1–H5, C2–C4
barrier: 14.1 ± 0.7 kcal/mol
reaction energy: -32.5 ± 0.7 kcal/mol

reactant: C1=C[C:2]1=[S:1].C1PO[CH:4]=C1[SH:3]
product: C1=C[C:2]1([SH:1])[CH:4]1OPCC1=[S:3]
bonds: broken S3–H5; formed S1–H5, C2–C4
barrier: 18.8 ± 0.7 kcal/mol
reaction energy: -17.6 ± 0.7 kcal/mol

reactant: C1=[CH:2]C1=[S:1].S[C:3]1=[CH:4]OPC1
product: S[C@@:3]12CPO[C@@H:4]1[S:1]C1=C[C@@H:2]12
bonds: formed S1–C4, C2–C3
barrier: 20.0 ± 0.8 kcal/mol
reaction energy: -15.1 ± 0.7 kcal/mol

reactant: C1=C[C:2]1=[S:1].C1PO[CH:4]=C1[SH:3]
product: C1=C[CH:2]1[S:1][CH:4]1OPCC1=[S:3]
bonds: broken S3–H5; formed S1–C4, C2–H5
barrier: 25.9 ± 0.7 kcal/mol
reaction energy: -11.7 ± 0.7 kcal/mol

* * *

reactant: CNNCC(N)[P:1]([CH3:2])[OH:3]
product: CNNCC(N)[P:1]=[CH2:2].[OH2:3]
bonds: broken P1–O3, C2–H4; formed O3–H4
barrier: 65.2 ± 0.6 kcal/mol
reaction energy: 38.3 ± 0.6 kcal/mol

reactant: CP(O)C(N)[CH2:2]N[NH:1]C
product: CP(O)C(N)[CH-:2]N[NH2+:1]C
bonds: broken C2–H3; formed N1–H3
barrier: 68.7 ± 0.6 kcal/mol
reaction energy: 68.2 ± 0.6 kcal/mol

reactant: CNN[CH2:1][CH:2](P(C)O)[NH2:3]
product: CNN/[CH:1]=[CH:2]/P(C)O.[NH3:3]
bonds: broken C1–H4, C2–N3; formed N3–H4
barrier: 76.9 ± 0.6 kcal/mol
reaction energy: 9.0 ± 0.6 kcal/mol

reactant: CN[NH:1]C[CH:2](N)[P:3](C)[OH:4]
product: CN[NH+:1](C[CH2:2]N)[P:3](C)[O-:4]
bonds: broken C2–P3, O4–H5; formed N1–P3, C2–H5
barrier: 80.4 ± 0.6 kcal/mol
reaction energy: 2.0 ± 0.6 kcal/mol

* * *

reactant: CCC(SC)([NH2:1])[SH:2]
product: CCC(SC)([NH3+:1])[S-:2]
bonds: broken S2–H3; formed N1–H3
barrier: 31.5 ± 0.5 kcal/mol
reaction energy: 19.0 ± 0.5 kcal/mol

reactant: CC[C:1](N)([SH:2])[S:3]C
product: CC[C:1](N)=[S:2].C[SH:3]
bonds: broken C1–S3, S2–H4; formed S3–H4
barrier: 32.6 ± 0.5 kcal/mol
reaction energy: 4.1 ± 0.5 kcal/mol

reactant: CS[C:2](N)([CH2:1]C)[SH:3]
product: CS/[C:2](N)=[CH:1]/C.[SH2:3]
bonds: broken C1–H4, C2–S3; formed S3–H4
barrier: 39.1 ± 0.5 kcal/mol
reaction energy: 17.2 ± 0.5 kcal/mol

reactant: CC[C:1](SC)([NH2:2])[SH:3]
product: CC[C:1](SC)=[NH:2].[SH2:3]
bonds: broken C1–S3, N2–H4; formed S3–H4
barrier: 44.3 ± 0.5 kcal/mol
reaction energy: 10.3 ± 0.5 kcal/mol

reactant: CC[C:1](N)([SH:2])[S:3][CH3:4]
product: CC[C:1](N)([S:3][SH:2])[CH3:4]
bonds: broken C1–S2, S3–C4; formed C1–C4, S2–S3
barrier: 55.1 ± 0.5 kcal/mol
reaction energy: -8.7 ± 0.5 kcal/mol